Isomers, calculated energies in kcal/mol (gas phase, electronic energies; best shapes found; machine-learned potential, ±0.5 kcal/mol)

isomer,energy
CC(Br)CC(N)=S,0.0
CCC(Br)C(N)=S,0.9
CCC(Br)C(=N)S,14.2
CC/C(Br)=C(/N)S,16.4
CC/C(Br)=C(/[NH3+])[S-],35.4

---

isomer,energy
CC=C=CNC=S,0.0
CC#CC1NCS1,21.2
CC#C/C=[NH+]/C[S-],35.3
CC#C/C=[NH+]\C[S-],35.5
C=[NH+]C([S-])C#CC,42.0

---

isomer,energy
C/C=C1/NOC1=O,0.0
CC#CC(=O)ON,11.8
CC(=C=C=O)ON,18.1
C=C=C=C(O)ON,44.6

---

isomer,energy
C=COB(CC)OCC,0.0
CCOB(CC)CC=O,19.7
CCOB(CC)C1CO1,44.9